Substituent effects on [R]CC(N)C#N (loss of ammonia), calculated (gas phase, no zero-point energy; products apart; closed-shell steps only; lowest routes found; from a machine-learned potential, ±0.5 kcal/mol)

R = trifluoromethyl: N#CC(N)CC(F)(F)F → N.N#C/C=C/C(F)(F)F

| R | barrier (kcal/mol) | reaction energy (kcal/mol) |
|---|---|---|
| trifluoromethyl | 63 | 17 |
| ethynyl | 66 | 13 |
| silyl | 66 | 15 |
| mercapto | 67 | 13 |
| trimethylsilyl | 68 | 14 |
| fluoromethyl | 69 | 15 |
| propargyl | 74 | 14 |
| tert-butyl | 74 | 11 |
| H | 74 | 16 |
| isopropyl | 76 | 13 |
| acetoxy | 76 | 14 |
| methyl | 77 | 13 |